Calculated start, saddle point and product (gas phase, no zero-point energy; from a machine-learned potential, ±0.5 kcal/mol)

C=C[Si](C)(C)C.[OH-] → C=C[Si]([CH2-])(C)C.O (hydrogen transfer between molecules)

Start (Å)
C -0.909 0.591 1.254
C -2.153 0.193 0.945
Si 0.548 0.225 0.141
C 2.059 0.985 0.988
C 0.774 -1.612 -0.055
C 0.307 0.988 -1.540
H -0.756 1.141 2.183
H -2.343 -0.365 0.020
H -2.985 0.415 1.612
H 2.964 0.814 0.400
H 1.939 2.064 1.108
H 2.219 0.553 1.979
H 1.668 -1.847 -0.639
H 0.844 -2.122 0.909
H -0.114 -1.954 -0.604
H 1.193 0.861 -2.167
H -0.533 0.434 -1.983
H 0.070 2.052 -1.481
O -1.843 -1.278 -1.697
H -2.518 -1.650 -2.272

Saddle point (Å), 8.5 kcal/mol above the start
C -0.959 0.870 0.987
C -2.108 0.183 1.071
Si 0.537 0.305 -0.001
C 2.011 0.874 1.055
C 0.461 -1.456 -0.434
C 0.602 1.386 -1.549
H -0.910 1.822 1.518
H -2.243 -0.765 0.555
H -2.950 0.562 1.645
H 2.952 0.702 0.528
H 1.951 1.937 1.307
H 2.047 0.309 1.990
H 1.128 -1.679 -1.277
H 0.741 -2.102 0.406
H -0.823 -1.850 -0.785
H 1.533 1.222 -2.098
H -0.230 1.139 -2.210
H 0.539 2.449 -1.301
O -1.986 -2.243 -1.048
H -1.864 -3.173 -1.255

Product (Å), 4.8 kcal/mol from the start
C -0.894 0.836 1.088
C -2.021 0.130 1.254
Si 0.583 0.273 0.051
C 2.046 0.943 1.083
C 0.479 -1.455 -0.391
C 0.610 1.374 -1.490
H -0.842 1.799 1.602
H -2.150 -0.829 0.765
H -2.843 0.491 1.865
H 2.987 0.789 0.547
H 1.953 2.011 1.307
H 2.118 0.405 2.032
H 1.172 -1.760 -1.182
H 0.505 -2.170 0.437
H -1.212 -1.835 -1.157
H 1.519 1.193 -2.071
H -0.248 1.153 -2.128
H 0.585 2.436 -1.233
O -2.075 -2.190 -1.548
H -1.843 -3.103 -1.725

Changing bonds at start, saddle and product (Å; atoms numbered as listed): C5–H15 1.10, 1.39, 1.89; H15–O19 2.15, 1.26, 1.01